Calculated barriers (electronic energies, gas phase; relative to separate molecules; closed-shell steps only; from a machine-learned potential)

# C=N[C@@H](N)[C@@H]1CO1

| product | barrier (kcal/mol) | kind |
|---|---|---|
| C=COC/N=C/N | 61.2 ± 2.1 |  |
| C=NC(N)CC=O | 62.5 ± 2.1 |  |
| C=NC(N)C(C)=O | 63.0 ± 2.1 |  |

---

# CC/C=C(/N)O.N#CN(S)C#N

| product | barrier (kcal/mol) | kind |
|---|---|---|
| CCC(C(=N)O)C(=N)N(S)C#N | 11.8 ± 0.9 | addition |
| CCC(N[C]N(S)C#N)C(N)=O | 29.2 ± 0.8 | addition |

---

# C=C1[S+]2[BH2-]C12C.NOC(=O)NS

| product | barrier (kcal/mol) | kind |
|---|---|---|
| CC12[BH2-][S+]1C2(C)[SH+]/N=C(\[O-])ON | 30.8 ± 0.8 | addition |
| CC12[BH2-][S+]1C2(C)O/C(=N\S)ON | 45.1 ± 0.9 | addition |

---

# CC(C)C(Cl)NN

| product | barrier (kcal/mol) | kind |
|---|---|---|
| CC(C)/C=N/N.Cl | 18.8 ± 0.5 | loss of hydrogen chloride |
| CC(C)[C-](Cl)N[NH3+] | 68.5 ± 0.5 | [1,3] hydrogen shift |

---

# C=C=C([C@@H](C)F)[C@@H](C)S

| product | barrier (kcal/mol) | kind |
|---|---|---|
| C=C[C@]1([C@@H](C)F)S[C@@H]1C | 39.2 ± 2.1 |  |
| CC#CC(C)F.CC=S | 43.1 ± 0.6 |  |
| CC1=C([C@@H](C)F)[C@@H](C)S1 | 56.0 ± 2.1 |  |
| C#C/C(=C\C)C(C)F.S | 59.7 ± 0.7 | loss of hydrogen sulfide |
| C=C=C(C=C)C(C)S.F | 61.5 ± 0.6 | loss of hydrogen fluoride |
| C=C=C(C=C)C(C)F.S | 63.4 ± 2.1 | loss of hydrogen sulfide |
| C#C/C(=C\C)C(C)S.F | 67.1 ± 0.8 | loss of hydrogen fluoride |
| C=C1S[C@H](C)[C@@H]1[C@@H](C)F | 77.6 ± 0.6 |  |

---

# NC(SCl)C1OC=CO1

| product | barrier (kcal/mol) | kind |
|---|---|---|
| Cl.N=C(S)C1OC=CO1 | 42.8 ± 0.7 | loss of hydrogen chloride |
| N=CC1OC=CO1.SCl | 43.1 ± 0.7 |  |
| Cl.NC(=S)C1OC=CO1 | 57.6 ± 0.6 | loss of hydrogen chloride |
| N/C(=C\OCC=O)SCl | 61.0 ± 0.6 |  |
| N/C(=C/OCC=O)SCl | 62.8 ± 0.6 |  |
| ClS[C@@H]1N[C@H]2CO[C@@H]1O2 | 69.6 ± 0.6 |  |
| C1=COCO1.N=CSCl | 111.3 ± 0.7 |  |

---

# C#CC(=N)SC.C1CN2CCC12

| product | barrier (kcal/mol) | kind |
|---|---|---|
| CSC(N)=C=C[C@@H]1CN2CC[C@H]12 | 75.2 ± 0.9 | addition |

---

# CBC=C(O)O.OCPS

| product | barrier (kcal/mol) | kind |
|---|---|---|
| CBC=C=O.O.OCPS | 21.5 ± 0.7 | loss of water |
| C[BH-]1CC(O)(O)P(S)C[OH+]1 | 51.0 ± 0.7 |  |